Computed reactant, transition state and product (electronic energies, gas phase; ±0.03 eV)

CC(=O)/C=N/C(=O)CS → CC(=O)/C=[NH+]/C(=O)C[S-] ([1,4] hydrogen shift)

16
reactant, positions in Å
C -0.008 -1.091 2.390
C 0.503 -1.443 1.017
O 1.223 -2.382 0.788
N -0.003 -0.606 -0.007
C 0.842 -0.002 -0.740
S 0.632 0.516 2.944
C 0.385 0.859 -1.881
C -1.089 0.968 -2.135
O 1.227 1.425 -2.542
H -1.095 -1.077 2.399
H 0.357 -1.832 3.095
H 1.921 -0.066 -0.595
H -0.165 1.265 2.174
H -1.581 1.408 -1.270
H -1.519 -0.024 -2.270
H -1.254 1.580 -3.016

16
transition state, 1.10 eV above the reactant
C -0.107 -1.399 2.325
C 0.632 -1.514 1.024
O 1.491 -2.281 0.698
N 0.198 -0.449 0.130
C 0.809 -0.188 -0.975
S -0.167 0.398 2.605
C 0.335 0.895 -1.878
C -0.894 1.656 -1.477
O 0.975 1.119 -2.884
H -1.101 -1.838 2.247
H 0.462 -1.925 3.085
H 1.702 -0.747 -1.236
H -0.363 0.260 0.796
H -0.767 2.094 -0.484
H -1.749 0.983 -1.425
H -1.080 2.438 -2.203

16
product, 1.04 eV relative to the reactant
C -0.102 -1.409 2.346
C 0.723 -1.413 1.102
O 1.703 -2.054 0.834
N 0.256 -0.395 0.189
C 0.829 -0.149 -0.963
S 0.142 0.339 2.746
C 0.284 0.847 -1.895
C -0.949 1.608 -1.483
O 0.851 1.028 -2.956
H -1.146 -1.668 2.171
H 0.346 -2.084 3.067
H 1.748 -0.672 -1.186
H -0.542 0.143 0.522
H -0.803 2.088 -0.513
H -1.802 0.933 -1.399
H -1.162 2.362 -2.232

Bond lengths, start to saddle to product (Å; atoms in order): S6–H13 1.34, 1.82, 2.34; N4–H13 2.88, 1.12, 1.02